Easiest computed reactions found for C#CCCC(=O)Cl, by partner (gas phase, no zero-point energy; reactants and products apart; machine-learned potential, ±3 kJ/mol)

vinyl alcohol: C#CCCC(O)(Cl)CC=O, barrier 84 kJ/mol, ΔE -73 kJ/mol
dimethylamine: C#CCCC(O)(Cl)N(C)C, barrier 119 kJ/mol, ΔE -47 kJ/mol
hydrazine: C#CCCC(O)(Cl)NN, barrier 115 kJ/mol, ΔE -51 kJ/mol
hydrogen chloride: C#CCCC(O)(Cl)Cl, barrier 150 kJ/mol, ΔE 1 kJ/mol
methanol: C#CCCC(=O)OC.Cl, barrier 68 kJ/mol, ΔE -57 kJ/mol
N,N-dimethylvinylamine: CC(C=C=CCC(=O)Cl)N(C)C, barrier 153 kJ/mol, ΔE -87 kJ/mol